Computed reactions and their energies (gas phase, electronic energies; reactants and products apart)

reaction, reaction energy (kcal/mol)
CNOC1=CN1.CS/N=C/CF>>CNOC1(N(/C=C/F)SC)CN1  -60 ± 1
CP(O)CC(=S)C#CN1NN1>>CP(O)CC([S-])=C=C=N[NH+]=N  -36 ± 1
CP(O)CC(=S)C#CN1NN1>>C=C(S)C#CN1NN1.CP=O  27 ± 1
CP(O)CC(=S)C#CN1NN1>>CP(#[O+])CC([S-])=C=CN1NN1  22 ± 2
CS[C@]1(C)C[C@@H](O)N1>>CSC(C)(N)CC=O  -11 ± 1
CS[C@]1(C)C[C@@H](O)N1>>C=C1CC(O)N1.CS  23 ± 1
CS[C@]1(C)C[C@@H](O)N1>>CSC1(C)CC=N1.O  16 ± 1
CS[C@]1(C)C[C@@H](O)N1>>C=C(C)SC.N=CO  5 ± 1
CS[C@]1(C)C[C@@H](O)N1>>C=CO.CSC(C)=N  11 ± 1